Calculated start, saddle point and product (gas phase, electronic energies; ±2 kJ/mol)

CCC(CN)NC → CC/C=C/N.CN (loss of methylamine)

Start (Å)
C -1.59 1.16 1.67
C -0.84 -0.14 1.39
C 0.09 -0.07 0.19
C -0.72 -0.07 -1.11
N 0.05 0.46 -2.24
N 1.01 -1.20 0.25
C 2.20 -1.07 -0.59
H -2.24 1.44 0.85
H -2.21 1.06 2.56
H -0.89 1.98 1.84
H -1.55 -0.96 1.24
H -0.25 -0.40 2.28
H 0.64 0.89 0.24
H -0.99 -1.10 -1.33
H -1.64 0.49 -0.94
H -0.51 0.43 -3.08
H 0.27 1.43 -2.08
H 1.30 -1.31 1.21
H 2.88 -1.89 -0.36
H 1.92 -1.12 -1.64
H 2.73 -0.12 -0.42

Saddle point (Å), 276 kJ/mol above the start
C -1.46 1.39 1.69
C -0.78 0.05 1.43
C 0.04 0.07 0.15
C -0.80 -0.09 -1.09
N -0.14 0.49 -2.27
N 0.84 -1.24 0.08
C 2.14 -1.12 -0.60
H -2.13 1.65 0.87
H -2.05 1.36 2.61
H -0.72 2.19 1.79
H -1.53 -0.74 1.35
H -0.14 -0.19 2.29
H 0.76 0.89 0.16
H 0.00 -1.54 -0.65
H -1.82 0.29 -0.94
H -0.38 -0.04 -3.10
H -0.43 1.45 -2.45
H 0.92 -1.72 0.97
H 2.55 -2.12 -0.76
H 1.95 -0.63 -1.55
H 2.83 -0.53 -0.01

Product (Å), +38 kJ/mol from the start
C -1.97 1.65 1.71
C -1.50 0.36 1.04
C -0.63 0.62 -0.15
C -0.89 0.16 -1.38
N -0.05 0.29 -2.49
N 1.71 -1.56 0.79
C 2.67 -1.39 -0.30
H -2.54 2.26 1.02
H -2.59 1.44 2.58
H -1.11 2.23 2.05
H -2.37 -0.23 0.73
H -0.96 -0.24 1.77
H 0.27 1.20 0.02
H 0.77 -1.44 0.43
H -1.78 -0.43 -1.56
H -0.54 0.40 -3.36
H 0.65 1.01 -2.39
H 1.76 -2.49 1.16
H 2.57 -2.12 -1.11
H 2.54 -0.40 -0.72
H 3.68 -1.46 0.10

Bond lengths, start to saddle to product (Å; atoms in order): C3–N6 1.46, 1.54, 3.33; C4–H14 1.09, 1.72, 2.93; N6–H14 2.54, 1.15, 1.01


C=NC(N)C(=C)O → C=C1OCNC1N

Start (Å)
C -0.89 -1.65 -1.45
N -1.14 -0.79 -0.56
C -0.21 0.34 -0.37
N 1.03 0.22 -1.10
C -0.09 0.52 1.13
C 1.02 0.92 1.76
O -1.24 0.30 1.82
H -1.58 -2.48 -1.57
H -0.01 -1.59 -2.08
H -0.75 1.21 -0.76
H 1.73 -0.23 -0.53
H 1.38 1.13 -1.37
H 1.02 1.04 2.83
H 1.91 1.16 1.20
H -1.79 -0.23 1.22

Saddle point (Å), 160 kJ/mol above the start
C -1.77 -0.82 -1.33
N -0.75 -1.00 -0.60
C 0.31 -0.01 -0.34
N 1.56 -0.69 -0.29
C -0.11 0.60 1.05
C 0.78 1.47 1.58
O -1.22 0.15 1.48
H -2.55 -1.56 -1.35
H -1.84 0.09 -1.90
H 0.23 0.73 -1.14
H 2.06 -0.42 0.55
H 2.14 -0.55 -1.10
H 0.61 1.91 2.55
H 1.65 1.79 1.01
H -0.70 -1.80 0.03

Product (Å), -27 kJ/mol from the start
C -1.82 -0.43 -0.34
N -0.67 -1.04 -0.93
C 0.40 -0.08 -0.66
N 1.68 -0.74 -0.56
C -0.05 0.56 0.65
C 0.68 1.27 1.50
O -1.37 0.29 0.83
H -2.57 -1.15 -0.03
H -2.26 0.30 -1.02
H 0.38 0.67 -1.45
H 2.16 -0.49 0.29
H 2.27 -0.54 -1.35
H 0.26 1.68 2.41
H 1.72 1.46 1.28
H -0.43 -1.89 -0.43

Changing bonds at start, saddle and product (Å; atoms numbered as listed): O7–H15 0.97, 2.49, 2.69; C1–O7 3.82, 3.02, 1.45; N2–H15 1.98, 1.01, 1.01